Computed reactions, easiest found (gas phase, electronic energies; reactants and products apart; ±3 kJ/mol)

reaction, reaction energy, barrier (kJ/mol)
CN.N#CCCC(=O)O >> CNC(=N)CCC(=O)O  -66  205
CN.Cc1ccc(CC(=O)O)cc1 >> CN.Cc1ccc(C)cc1.O=C=O  -25  172